Lowest calculated barriers found (electronic energies, gas phase; reactants and products apart; closed-shell steps only; from a machine-learned potential)

From CC1(NS)CC=NC1
  C[C@@]12CN[C@@H](C1)SN2   ΔE = -0.28 ± 0.03 eV, barrier 1.64 ± 0.02 eV
  C=CNC/C(C)=N/S   ΔE = +0.43 ± 0.02 eV, barrier 2.59 ± 0.02 eV
  C=NCC/C(C)=N/S   ΔE = +0.49 ± 0.02 eV, barrier 3.07 ± 0.02 eV
  C[C@@]12CN[C@@H](C1)N2S   ΔE = +0.75 ± 0.02 eV, barrier 3.27 ± 0.09 eV
  C=CNCC(=C)NS   ΔE = +0.81 ± 0.02 eV, barrier 3.46 ± 0.02 eV
  C/N=C\C/C(C)=N/S   ΔE = +0.53 ± 0.02 eV, barrier 4.10 ± 0.02 eV
  C/C=N\C/C(C)=N/S   ΔE = +0.42 ± 0.02 eV, barrier 4.12 ± 0.02 eV
From C=C1OC=NCC1(C)CS
  C[C@@]12CN=CO[C@]1(C)SC2   ΔE = -0.22 ± 0.03 eV, barrier 2.01 ± 0.03 eV
  C=S.CC1=C(C)OC=NC1   ΔE = +1.07 ± 0.03 eV, barrier 2.06 ± 0.03 eV
  C=C=C(C)CS.C=NC=O   ΔE = +2.03 ± 0.03 eV, barrier 2.87 ± 0.03 eV  (retro-[4+2] cycloaddition)
  C=NCOC(=C)/C(C)=C/S   ΔE = +1.18 ± 0.03 eV, barrier 3.38 ± 0.03 eV
From C=C1ONC1C(=S)/C(C)=C\C
  C=C1ONC1C1=C(C)CCS1   ΔE = -0.70 ± 0.03 eV, barrier 2.74 ± 0.03 eV
From O=N[C@@H]1CS[C@@H]1S
  O/N=C/CSC=S   ΔE = -0.83 ± 0.02 eV, barrier 1.40 ± 0.09 eV
  O=NSC/C=C/S   ΔE = -0.20 ± 0.02 eV, barrier 1.78 ± 0.02 eV
  O=NC(C=S)CS   ΔE = +0.13 ± 0.02 eV, barrier 1.81 ± 0.02 eV
From CC(C)(C)C1CCC(Cl)=N1
  C=C(Cl)/N=C(\C)C(C)(C)C   ΔE = +0.84 ± 0.03 eV, barrier 4.07 ± 0.09 eV
  C/C=C(Cl)\N=C\C(C)(C)C   ΔE = +0.70 ± 0.03 eV, barrier 4.07 ± 0.03 eV
  CC(C)(C)/C=C/CC(=N)Cl   ΔE = +0.65 ± 0.03 eV, barrier 4.24 ± 0.03 eV
From CC(C)(F)PF.NC1=NS1
  CC(C)(F)P(F)NC(N)=S   ΔE = -3.32 ± 0.03 eV, barrier 0.58 ± 0.03 eV
From COC1=COOC(F)=C1F
  CO/C(C=O)=C(\F)C(=O)F   ΔE = -3.77 ± 0.03 eV, barrier 0.04 ± 0.03 eV  (ring opening)
From F[C@@H]1S[C@@H]2CC=C12
  C=CC1=CSC1F   ΔE = -1.12 ± 0.02 eV, barrier 1.06 ± 0.02 eV  (ring opening)
  FC1CC=C1C=S   ΔE = -0.95 ± 0.02 eV, barrier 2.55 ± 0.02 eV
  FC(=S)C1=CCC1   ΔE = -1.25 ± 0.02 eV, barrier 3.16 ± 0.03 eV
From OC1=CC(F)=CSCO1
  C=[S+]/C=C(F)\C=C(/[O-])O   ΔE = +0.72 ± 0.03 eV, barrier 0.96 ± 0.03 eV  (ring opening)
  OC1(/C=C(/F)C=S)CO1   ΔE = +1.27 ± 0.03 eV, barrier 3.11 ± 0.09 eV  ([1,5] shift of a group)
  O[C@@]12C=C(F)[C@H]1SCO2   ΔE = +2.24 ± 0.03 eV, barrier 3.16 ± 0.03 eV  (ring closure (ring of 4))
  O=C1C=C(F)CSCO1   ΔE = -0.47 ± 0.03 eV, barrier 3.24 ± 0.03 eV  ([1,5] hydrogen shift)
  F.OC1=C=C=CSCO1   ΔE = +2.55 ± 0.03 eV, barrier 3.65 ± 0.03 eV  (loss of hydrogen fluoride)
From CC1(F)N=C1F.SC1N=CCS1
  C[C@@]1(F)N[C@]1(F)S[C@H]1N=CCS1   ΔE = -1.30 ± 0.04 eV, barrier 1.58 ± 0.04 eV  (addition)
  C[C@@]1(F)N=C1S[C@H]1N=CCS1.F   ΔE = -0.83 ± 0.04 eV, barrier 1.71 ± 0.04 eV
  C[C@@]1(F)N[C@]1(F)N1C=CS[C@H]1S   ΔE = -1.12 ± 0.04 eV, barrier 1.94 ± 0.04 eV  (addition)
From C=C(S)C(O)=C=NC(N)O
  C=C(S)C(O)C#N.NC=O   ΔE = -1.06 ± 0.03 eV, barrier 0.76 ± 0.03 eV
  C=C(S)C(O)C#N.N=CO   ΔE = -0.60 ± 0.03 eV, barrier 1.07 ± 0.03 eV
  C=C(S)C(O)=C=NC=O.N   ΔE = +0.40 ± 0.03 eV, barrier 1.69 ± 0.03 eV  (loss of ammonia)
  CC(=S)C(O)=C=NC(N)O   ΔE = -0.52 ± 0.03 eV, barrier 2.24 ± 0.03 eV  ([1,3] hydrogen shift)
From CC1(C)O[C@@H]2C[C@@]21S
  CC(C)=C(S)CC=O   ΔE = -1.15 ± 0.02 eV, barrier 1.62 ± 0.09 eV
  CC1OC(C)(C)C1=S   ΔE = -0.80 ± 0.02 eV, barrier 2.47 ± 0.02 eV
  CC(C)(O)C1(S)C=C1   ΔE = +0.52 ± 0.02 eV, barrier 3.03 ± 0.09 eV
  CC(C)OC1CC1=S   ΔE = +0.39 ± 0.02 eV, barrier 3.14 ± 0.02 eV
  CC(C)=O.SC1=CC1   ΔE = +1.00 ± 0.02 eV, barrier 3.21 ± 0.02 eV  (retro-[2+2] cycloaddition)